Computed reactions, easiest found (electronic energies, gas phase; machine-learned potential, ±0.6 kcal/mol)

Reactant: CC[C@@]1(C)N[C@]1(O)CN
Product: CCC(C)(N)C(=O)CN
Reaction energy: -17.8 kcal/mol
Barrier: 40.8 kcal/mol